Addition: 25 computed examples (electronic energies, gas phase; relative to separate molecules; closed-shell steps only)

(reaction energy; kJ/mol)
- C=CO.CC(C)C=O → CC(C)C(O)CC=O: -101 ± 1
- C=CC(=C)C.O=C[SiH3] → C=CC(=C)CC(O)[SiH3]: -70 ± 2
- C=Cc1ccco1.C=P → C=PCCc1ccco1: -104 ± 3
- Br.ClCc1ccco1 → ClC[C@H]1OC=C[C@@H]1Br: -16 ± 2
- C=C/C=C/OC.CC(=O)CC=O → CO/C=C/C(C)O/C(C)=C\C=O: -20 ± 2
- Cl.Sc1ccco1 → S[C@H]1C=C[C@H](Cl)O1: -4 ± 2
- Cl.[SiH3]c1ccco1 → [SiH3]C1(Cl)CC=CO1: 13 ± 2
- O=[O+][O-].c1ccc(Oc2ccco2)cc1 → OOOc1cccc(Oc2ccco2)c1: -187 ± 3
- C#[N+][O-].O=CCCl → O=C(/C=N\O)CCl: -147 ± 2
- C=P.O=CCCl → PCO/C=C/Cl: -18 ± 2
- C=CO.O=C(O)c1ccco1 → O=CCC1(C(=O)O)CC=CO1: -53 ± 2
- CS.OCc1ccco1 → CSC1(CO)C=CCO1: -25 ± 3
- C#N.O=CCc1ccccc1 → N=CO/C=C\c1ccccc1: -9 ± 3
- C#N.CC(C)c1ccco1 → CC(C)=C1OC=CC1C=N: 22 ± 3
- O=Cc1ccncc1.[SiH4] → O=CC1=CCN=CC1[SiH3]: -8 ± 3
- N#CCC=O.NN → N=C(CC=O)NN: -76 ± 2
- BC(C)=C(O)O.N#CN1COO1 → B=C(C)C(O)(O)/N=C/N1COO1: 58 ± 4
- Brc1ccco1.O=CO → O=C(O)[C@H]1C=C[C@H](Br)O1: -55 ± 3
- F.Nc1ccco1 → N[C@H]1C=C[C@H](F)O1: -11 ± 2
- CC(C)C=O.Oc1ccccc1 → CC(C)=COC1CC=CC=C1O: 96 ± 2
- CS.OB(O)c1ccco1 → CSC1CC=C(B(O)O)O1: -13 ± 3
- C=CC(=C)C.CC(=O)CC=O → C/C=C(/C)CCC(=O)CC=O: -85 ± 2
- O=Cc1cccs1.c1c[nH]cn1 → O=Cc1cc(C2N=CCN2)cs1: 13 ± 4
- C=O.CCO → OCCCO: -83 ± 1
- COCC=O.O=CO → O=CCOCC(O)O: -10 ± 1